Lowest calculated barriers found (gas phase, electronic energies; products apart; closed-shell steps only)

**C/C=C/C(C)=C(/C)CO**
  CC1=C[C@@H](C)[C@@]1(C)CO   activation energy 41 ± 1 kcal/mol, ΔE = 7 ± 1 kcal/mol  (ring closure (ring of 4))
  CCC1OCC(C)=C1C   activation energy 57 ± 1 kcal/mol, ΔE = -12 ± 1 kcal/mol

* * *

**CC1=CSCC1Br**
  Br.Cc1ccsc1   activation energy 30 ± 1 kcal/mol, ΔE = 2 ± 1 kcal/mol  (loss of hydrogen bromide)
  CC1=CCSC1Br   activation energy 31 ± 1 kcal/mol, ΔE = 1 ± 1 kcal/mol  ([1,3] shift of a group)
  CC1=CSC(Br)C1   activation energy 53 ± 1 kcal/mol, ΔE = 2 ± 1 kcal/mol
  C[C@@]1(C=S)C[C@H]1Br   activation energy 69 ± 2 kcal/mol, ΔE = 28 ± 1 kcal/mol  ([1,3] shift of a group)
  C/C(Br)=C(/C)C=S   activation energy 79 ± 1 kcal/mol, ΔE = 16 ± 1 kcal/mol
  C=C(Br)C(C)C=S   activation energy 86 ± 1 kcal/mol, ΔE = 24 ± 1 kcal/mol

* * *

**CPC1(C2(C)CC2)C=C1**
  CPC1C=C1C1(C)CC1   activation energy 51 ± 1 kcal/mol, ΔE = -6 ± 1 kcal/mol  ([1,3] shift of a group)

* * *

**C[C@@H](N)[C@](O)(CCl)[C@@]1(C)CO1**
  C[C@H](C=O)[C@@](O)(CCl)[C@@H](C)N   activation energy 61 ± 1 kcal/mol, ΔE = -16 ± 1 kcal/mol
  C.C[C@]1([C@](O)(C=N)CCl)CO1   activation energy 87 ± 2 kcal/mol, ΔE = 17 ± 1 kcal/mol  (loss of methane)
  CC1(C(=O)CCl)CO1.CCN   activation energy 92 ± 1 kcal/mol, ΔE = 18 ± 1 kcal/mol
  CC(N)C(=O)CCl.CC1CO1   activation energy 93 ± 1 kcal/mol, ΔE = 18 ± 1 kcal/mol

* * *

**O=CSCC1=CSCS1**
  C=C1SCSC1OC=S   activation energy 43 ± 1 kcal/mol, ΔE = 14 ± 1 kcal/mol  ([3,3] sigmatropic shift)
  C=C1CSCS1.O=C=S   activation energy 44 ± 1 kcal/mol, ΔE = -8 ± 1 kcal/mol
  O=C[C@@H]1SCS[C@@]12CS2   activation energy 48 ± 1 kcal/mol, ΔE = 9 ± 1 kcal/mol
  O=CSCC1[C]SCS1   activation energy 63 ± 1 kcal/mol, ΔE = 41 ± 1 kcal/mol  ([1,2] hydrogen shift)
  O=CSCC1C=[S+][CH-]S1   activation energy 69 ± 1 kcal/mol, ΔE = 32 ± 1 kcal/mol  (hydrogen shift)
  O=C1SCC12CSCS2   activation energy 71 ± 1 kcal/mol, ΔE = -9 ± 1 kcal/mol
  O=CS[C]C1=CSCS1.[H][H]   activation energy 100 ± 1 kcal/mol, ΔE = 81 ± 1 kcal/mol  (loss of hydrogen)

* * *

**CC/C=C(/C)N=C=CON**
  C/C=C/C(C)=N\C=C/ON   activation energy 28 ± 1 kcal/mol, ΔE = -17 ± 1 kcal/mol  ([1,5] hydrogen shift)